Calculated reactions, lowest barriers found (gas phase, electronic energies; products apart; closed-shell steps only; from a machine-learned potential)

# CC(=O)CCC(N)=O
1. CC(=O)CCC(=N)O; energy change +13.2 ± 0.6 kcal/mol   barrier 47.1 ± 0.6 kcal/mol
2. CC1(O)CCC(=O)N1; energy change -2.6 ± 0.6 kcal/mol   barrier 50.2 ± 0.6 kcal/mol
3. C=C1CCC(N)(O)O1; energy change +21.7 ± 0.6 kcal/mol   barrier 50.2 ± 0.6 kcal/mol
4. CC1(O)CCC(=N)O1; energy change +11.8 ± 0.6 kcal/mol   barrier 52.6 ± 0.6 kcal/mol
5. C=C(O)CCC(N)=O; energy change +10.3 ± 0.6 kcal/mol   barrier 70.7 ± 0.6 kcal/mol
6. CC(=O)C/C=C(\N)O; energy change +24.6 ± 0.6 kcal/mol   barrier 71.1 ± 0.6 kcal/mol
7. C/C(O)=C/CC(N)=O; energy change +7.8 ± 0.6 kcal/mol   barrier 76.2 ± 0.6 kcal/mol
8. CC(=O)CC=C=O.N; energy change +40.0 ± 0.6 kcal/mol   barrier 77.5 ± 0.6 kcal/mol
9. CCC(C)=O.N=C=O; energy change +17.8 ± 0.6 kcal/mol   barrier 86.8 ± 0.6 kcal/mol
# CSCC(N)=O
1. CSCC(=N)O; energy change +11.9 ± 0.4 kcal/mol   barrier 47.0 ± 0.4 kcal/mol
2. C=C(N)O.C=S; energy change +50.1 ± 0.4 kcal/mol   barrier 55.3 ± 0.4 kcal/mol
3. CS/C=C(\N)O; energy change +20.5 ± 0.4 kcal/mol   barrier 62.4 ± 0.4 kcal/mol
4. CSC=C=O.N; energy change +38.2 ± 0.4 kcal/mol   barrier 75.1 ± 0.4 kcal/mol
5. CSC.N=C=O; energy change +17.3 ± 0.4 kcal/mol   barrier 86.2 ± 0.4 kcal/mol
6. CSC1(N)CO1; energy change +42.3 ± 0.4 kcal/mol   barrier 87.6 ± 0.5 kcal/mol
# NC(=O)Cc1ccc(C(F)(F)F)cc1
1. N=C(O)Cc1ccc(C(F)(F)F)cc1; energy change +10.9 ± 1.0 kcal/mol   barrier 45.9 ± 1.0 kcal/mol
2. N/C(O)=C\c1ccc(C(F)(F)F)cc1; energy change +18.9 ± 1.0 kcal/mol   barrier 61.6 ± 1.0 kcal/mol
3. C=C1C=CC(C(F)(F)F)=CC1.N=C=O; energy change +46.5 ± 1.0 kcal/mol   barrier 73.6 ± 1.0 kcal/mol
4. Cc1ccc(C(F)(F)F)cc1.N=C=O; energy change +15.2 ± 1.0 kcal/mol   barrier 85.6 ± 1.0 kcal/mol
5. O=C1C[C@@H]2C=CC(C(F)(F)F)=C[C@H]2N1; energy change +27.3 ± 1.0 kcal/mol   barrier 96.3 ± 1.0 kcal/mol
6. O=C1CC2=CC=C(C(F)(F)F)CC2N1; energy change +19.3 ± 1.0 kcal/mol   barrier 96.5 ± 1.0 kcal/mol
# CCC(N)=O
1. CCC(=N)O; energy change +11.2 ± 0.3 kcal/mol   barrier 45.5 ± 0.3 kcal/mol
2. C/C=C(\N)O; energy change +24.0 ± 0.3 kcal/mol   barrier 68.0 ± 0.3 kcal/mol
3. C/C=C(/N)O; energy change +23.9 ± 0.3 kcal/mol   barrier 71.3 ± 0.3 kcal/mol
4. CC=C=O.N; energy change +38.3 ± 0.3 kcal/mol   barrier 76.2 ± 0.4 kcal/mol
5. NC1(O)CC1; energy change +36.4 ± 0.3 kcal/mol   barrier 82.3 ± 0.4 kcal/mol
6. CC.N=C=O; energy change +15.7 ± 0.4 kcal/mol   barrier 86.1 ± 0.4 kcal/mol
# CS(=O)(=O)CC(N)=O
1. CS(=O)(=O)CC(=N)O; energy change +13.8 ± 0.6 kcal/mol   barrier 48.2 ± 0.6 kcal/mol
2. CS(=O)(=O)/C=C(/N)O; energy change +12.9 ± 0.6 kcal/mol   barrier 57.8 ± 0.6 kcal/mol
3. CS(=O)(=O)/C=C(\N)O; energy change +16.5 ± 0.6 kcal/mol   barrier 59.1 ± 0.6 kcal/mol
4. CS(=O)(O)=CC(N)=O; energy change +39.6 ± 0.6 kcal/mol   barrier 59.7 ± 0.6 kcal/mol
5. C=S(C)(=O)O.N=C=O; energy change +62.6 ± 0.6 kcal/mol   barrier 60.6 ± 0.6 kcal/mol
6. C=S(=O)(O)CC(N)=O; energy change +44.5 ± 0.6 kcal/mol   barrier 64.5 ± 0.6 kcal/mol
7. C=S(C)(=O)OC(N)=O; energy change +44.5 ± 0.6 kcal/mol   barrier 70.1 ± 0.6 kcal/mol
# COC(=O)CC(N)=O
1. COC(=O)CC(=N)O; energy change +13.0 ± 0.6 kcal/mol   barrier 47.0 ± 0.6 kcal/mol
2. C=C(O)OC.N=C=O; energy change +41.9 ± 0.6 kcal/mol   barrier 53.0 ± 0.6 kcal/mol
3. COC(=O)/C=C(\N)O; energy change +11.6 ± 0.6 kcal/mol   barrier 56.9 ± 0.6 kcal/mol
4. COC1(O)CC(=O)N1; energy change +30.1 ± 0.6 kcal/mol   barrier 57.6 ± 0.6 kcal/mol
5. COC1(O)CC(=N)O1; energy change +39.7 ± 0.6 kcal/mol   barrier 63.8 ± 0.6 kcal/mol
6. CO.O=C1CC(=O)N1; energy change +33.8 ± 0.6 kcal/mol   barrier 67.2 ± 0.6 kcal/mol
7. CO/C(O)=C/C(N)=O; energy change +10.7 ± 0.6 kcal/mol   barrier 69.0 ± 0.6 kcal/mol
8. COC(C)=O.N=C=O; energy change +15.9 ± 0.6 kcal/mol   barrier 87.1 ± 0.6 kcal/mol
# C=C(C)c1cc(S(C)(=O)=O)no1
1. CC1=C2ON=C(S(C)(=O)=O)C2C1; energy change +45.6 ± 0.8 kcal/mol   barrier 64.3 ± 0.8 kcal/mol
2. C=C(C)c1cc(S(=C)(=O)O)no1; energy change +48.4 ± 0.8 kcal/mol   barrier 65.3 ± 0.8 kcal/mol
# COC(=O)c1ccno1
1. COC(=O)C(=O)C=C=N; energy change -2.2 ± 0.6 kcal/mol   barrier 61.4 ± 0.7 kcal/mol
2. C=O.O=Cc1ccno1; energy change +33.5 ± 0.6 kcal/mol   barrier 84.8 ± 0.6 kcal/mol
3. C=O.O=C=C1CC=NO1; energy change +67.3 ± 0.6 kcal/mol   barrier 89.3 ± 0.6 kcal/mol
4. O=C1OCC12C=CNO2; energy change +33.3 ± 0.6 kcal/mol   barrier 94.5 ± 0.6 kcal/mol
# CC(C)c1cc([SiH3])no1
1. CC(C)C(=O)C=C=N[SiH3]; energy change -19.3 ± 0.6 kcal/mol   barrier 35.0 ± 0.6 kcal/mol
2. CC(C)C1=CC(=[SiH2])NO1; energy change +42.9 ± 0.6 kcal/mol   barrier 62.6 ± 0.6 kcal/mol
3. CC(C)C1=C[CH-][N+](=[SiH2])O1; energy change +27.6 ± 0.6 kcal/mol   barrier 68.3 ± 0.6 kcal/mol
4. CC(C)=C=C/C([SiH3])=N\O; energy change +40.9 ± 0.7 kcal/mol   barrier 98.9 ± 0.6 kcal/mol
# FC(F)(F)c1cc(S)no1
1. FC(F)(F)c1cc(=S)[nH]o1; energy change +9.1 ± 0.7 kcal/mol   barrier 41.4 ± 0.7 kcal/mol
2. [O-]/C(=C\C1=N[SH+]1)C(F)(F)F; energy change +32.4 ± 0.7 kcal/mol   barrier 42.0 ± 0.7 kcal/mol
# COC(=O)c1cc(CC(=O)O)no1
1. C=C1C=C(C(=O)OC)ON1.O=C=O; energy change +23.4 ± 0.9 kcal/mol   barrier 37.7 ± 0.9 kcal/mol
2. COC(=O)C1=C/C(=C\C(=O)O)NO1; energy change +21.3 ± 0.9 kcal/mol   barrier 71.3 ± 0.9 kcal/mol
3. COC(=O)c1cc(C=C(O)O)no1; energy change +12.9 ± 0.9 kcal/mol   barrier 73.3 ± 0.9 kcal/mol
4. COC(=O)c1cc(C=C=O)no1.O; energy change +35.0 ± 0.9 kcal/mol   barrier 75.6 ± 0.9 kcal/mol
5. COC(=O)c1cc(C)no1.O=C=O; energy change -6.5 ± 0.9 kcal/mol   barrier 76.2 ± 0.9 kcal/mol
6. C=O.O=C(O)Cc1cc([C]O)on1; energy change +84.0 ± 0.9 kcal/mol   barrier 104.2 ± 0.9 kcal/mol
# CN(C)c1cc(C2CC2)on1
1. C/C=C/c1cc(N(C)C)no1; energy change -10.3 ± 0.8 kcal/mol   barrier 62.2 ± 2.1 kcal/mol
2. C=CCc1cc(N(C)C)no1; energy change -5.3 ± 0.8 kcal/mol   barrier 63.1 ± 2.1 kcal/mol
3. C=C/C=C1\CC(N(C)C)=NO1; energy change +6.9 ± 0.8 kcal/mol   barrier 84.5 ± 2.2 kcal/mol
4. CN(C)C1=CC(=C2CC2)[OH+][N-]1; energy change +81.6 ± 0.8 kcal/mol   barrier 99.0 ± 0.8 kcal/mol